Loss of carbon monoxide, calculated (electronic energies, gas phase; products apart; closed-shell steps only; machine-learned potential)

barrier, reaction energy in kJ/mol
- O=C(S)C(=O)Cl → O=C(S)Cl.[C-]#[O+]: 175 ± 2, 2 ± 2
- CNOC=C=CC=O → C=C=CONC.[C-]#[O+]: 339 ± 2, 21 ± 2
- CC(=C=C(F)F)C(=O)F → CC(F)=C=C(F)F.[C-]#[O+]: 297 ± 3, 71 ± 3
- CC(C)(C=O)[N+]1(C)[BH2-]O1 → CC(C)=[N+](C)[BH2-]O.[C-]#[O+]: 175 ± 9, -169 ± 3
- O=C(S)Cl → SCl.[C-]#[O+]: 311 ± 1, 72 ± 1
- C[C@@]1(N)CC[C@H](Cl)C1=O → C[C@@]1(N)CC[C@@H]1Cl.[C-]#[O+]: 356 ± 9, 91 ± 3
- N[C@@H]1[C@@H](CF)[C@H]1C(=O)F → N[C@H]1[C@H](F)[C@@H]1CF.[C-]#[O+]: 438 ± 3, 103 ± 3
- O=C(Br)CCN=C=S → S=C=NCCBr.[C-]#[O+]: 350 ± 3, 42 ± 2